CC(=O)/C=C\C#N with 5 partners: lowest computed barriers found (gas phase, no zero-point energy; relative to separate molecules; ±0.8 kcal/mol)

| partner | products | barrier (kcal/mol) | reaction energy (kcal/mol) |
|---|---|---|---|
| 1-methoxybutadiene | CO[C@@H]1C=CC[C@@H](C(C)=O)[C@H]1C#N | 17.6 | -39.9 |
| furan | CC1=C[C@@H](C#N)[C@H]2OC=C[C@H]2O1 | 28.1 | -9.7 |
| hydrogen sulfide | C/C(O)=C/C(S)C#N | 24.9 | -8.7 |
| performic acid | C/C(O)=C/C(C#N)OOC=O | 29.4 | -6.2 |
| phosphine | C/C(O)=C/C(P)C#N | 36.4 | -15.0 |